Lowest calculated barriers found (gas phase, no zero-point energy; reactants and products apart; machine-learned potential, ±0.7 kcal/mol)

reaction, barrier, reaction energy (kcal/mol)
C[C@]1(F)C[C@@H]([C@@H](F)S)C1=O -> C[C@]1(F)C[C@@H](C=S)C1=O.F | 51.0 | 12.3
C[C@]1(F)C[C@@H]([C@@H](F)S)C1=O -> C[C@]1(F)CC([C@@H](F)S)=C1O | 56.8 | 10.2
C[C@]1(F)C[C@@H]([C@@H](F)S)C1=O -> C=C(C)F.O=C=CC(F)S | 57.7 | 26.7
C[C@]1(F)C[C@@H]([C@@H](F)S)C1=O -> C[C@H](F)C[C@@H]1C(=O)S[C@@H]1F | 64.1 | -17.5
C[C@]1(F)C[C@@H]([C@@H](F)S)C1=O -> CC1=C[C@@H]([C@@H](F)S)C1=O.F | 66.1 | 11.8
C[C@]1(F)C[C@@H]([C@@H](F)S)C1=O -> C=C1C[C@@H]([C@@H](F)S)C1=O.F | 67.7 | 14.1
C1#[N+][N-]CO1.CO/C=C(\C)O -> CO[C@H]1[C@](C)(O)[C@]12N=NCO2 | -3.2 | -50.5
C1#[N+][N-]CO1.CO/C=C(\C)O -> COC(C(C)=O)N1CO[C]N1 | 3.0 | -47.1
CN1C[C@H](Cl)[C@@]1(C)O -> CNCC(Cl)C(C)=O | 36.6 | -9.2
CN1C[C@H](Cl)[C@@]1(C)O -> C=C1C(Cl)CN1C.O | 55.3 | 19.9
CN1C[C@H](Cl)[C@@]1(C)O -> CC1=C(Cl)CN1C.O | 57.1 | 24.0
CN1C[C@H](Cl)[C@@]1(C)O -> C/N=C(/C)O.C=CCl | 60.0 | 10.6
CN1C[C@H](Cl)[C@@]1(C)O -> CC(=O)N(C)CCCl | 60.7 | -24.2
CN1C[C@H](Cl)[C@@]1(C)O -> CN1[C@H](Cl)C[C@@]1(C)O | 73.5 | -1.7
CN1C[C@H](Cl)[C@@]1(C)O -> CN1C=CC1(C)O.Cl | 75.7 | 26.6